Calculated relative energies of isomers, kJ/mol (electronic energies, gas phase; best shapes found; from a machine-learned potential, ±2 kJ/mol)

C=CCCO[SiH2]C  0
C1CC[SiH2]COC1  97
C=CCCOC[SiH3]  196